Calculated reactions, lowest barriers found (electronic energies, gas phase; reactants and products apart; machine-learned potential)

reactant: CSN(O)/C=C/CF
product: CS/[N+]([O-])=C/CCF
barrier: 134 ± 2 kJ/mol
reaction energy: -21 ± 2 kJ/mol

reactant: CSN(O)/C=C/CF
product: C=S.O/N=C\CCF
barrier: 149 ± 2 kJ/mol
reaction energy: 21 ± 2 kJ/mol

reactant: CSN(O)/C=C/CF
product: CS.O=N/C=C/CF
barrier: 222 ± 2 kJ/mol
reaction energy: 65 ± 2 kJ/mol

reactant: C=CC(O)(C#CC(C)C)NC
product: C=CC(=O)C#CC(C)C.CN
barrier: 159 ± 3 kJ/mol
reaction energy: 27 ± 3 kJ/mol

reactant: C=CC(O)(C#CC(C)C)NC
product: C=C/C(C#CC(C)C)=N/C.O
barrier: 186 ± 3 kJ/mol
reaction energy: 8 ± 3 kJ/mol

reactant: C=CC(O)(C#CC(C)C)NC
product: C/C=C(\O)C#CC(C)C.C=N
barrier: 194 ± 3 kJ/mol
reaction energy: 49 ± 3 kJ/mol

reactant: C=CC(O)(C#CC(C)C)NC
product: CN[C@]1(O)C(=C=C(C)C)[C@H]1C
barrier: 217 ± 3 kJ/mol
reaction energy: 49 ± 3 kJ/mol

reactant: C=CC(O)(C#CC(C)C)NC
product: C/C=C(/O)C#CC(C)C.C=N
barrier: 226 ± 3 kJ/mol
reaction energy: 50 ± 3 kJ/mol

reactant: C=CC(O)(C#CC(C)C)NC
product: C=CC1(NC)O/C1=C/C(C)C
barrier: 317 ± 3 kJ/mol
reaction energy: -1 ± 3 kJ/mol

reactant: C1C2[SiH2]N12.CBCC
product: CCB(C)CCN=[SiH2]
barrier: 28 ± 2 kJ/mol
reaction energy: -163 ± 2 kJ/mol

reactant: C1C2[SiH2]N12.CBCC
product: C=N[SiH2]C(BC)CC
barrier: 72 ± 2 kJ/mol
reaction energy: -252 ± 2 kJ/mol

reactant: C1C2[SiH2]N12.CBCC
product: CBCN1[SiH2]C1CC
barrier: 233 ± 2 kJ/mol
reaction energy: -130 ± 2 kJ/mol

reactant: N=C=NP=O
product: N#C/N=P\O
barrier: 79 ± 2 kJ/mol
reaction energy: 3 ± 2 kJ/mol

reactant: N=C=NP=O
product: c1nopn1
barrier: 267 ± 2 kJ/mol
reaction energy: 94 ± 2 kJ/mol

reactant: FC1=C2CCC1C=NC2
product: C#N.C=C1CCC=C1F
barrier: 80 ± 3 kJ/mol
reaction energy: -98 ± 3 kJ/mol

reactant: FC1=C2CCC1C=NC2
product: FC1=CC=NCC12CC2
barrier: 241 ± 9 kJ/mol
reaction energy: -111 ± 3 kJ/mol

reactant: FC1=C2CCC1C=NC2
product: C=C1CN=C[C@H]2C[C@@]12F
barrier: 253 ± 9 kJ/mol
reaction energy: -93 ± 3 kJ/mol

reactant: CCN([SiH3])/C=N/C
product: CC/N=C/N(C)[SiH3]
barrier: 55 ± 2 kJ/mol
reaction energy: 1 ± 2 kJ/mol

reactant: CCN([SiH3])/C=N/C
product: C=C.CN/C=N\[SiH3]
barrier: 263 ± 2 kJ/mol
reaction energy: 107 ± 2 kJ/mol

reactant: CCN([SiH3])/C=N/C
product: CCN=C=NC.[SiH4]
barrier: 299 ± 2 kJ/mol
reaction energy: 177 ± 2 kJ/mol

reactant: CCN([SiH3])/C=N/C
product: C/N=C/N[SiH3].C=C
barrier: 351 ± 2 kJ/mol
reaction energy: 83 ± 2 kJ/mol

reactant: CCN([SiH3])/C=N/C
product: C/C=N/CN(C)[SiH3]
barrier: 377 ± 3 kJ/mol
reaction energy: 46 ± 2 kJ/mol

reactant: CCN([SiH3])/C=N/C
product: [CH]N(C)[SiH2]NCC
barrier: 411 ± 2 kJ/mol
reaction energy: 109 ± 2 kJ/mol